Lowest calculated barriers found (gas phase, no zero-point energy; reactants and products apart; closed-shell steps only; ±2 kJ/mol)

{
 "reactant": "O=C(O)OCB(O)O",
 "reactions_kj_mol": [
  {
   "product": "O=C=O.OCB(O)O",
   "reaction_energy": 0,
   "barrier": 194,
   "type": "loss of carbon dioxide"
  },
  {
   "product": "OB1COC(O)(O)O1",
   "reaction_energy": 65,
   "barrier": 197
  },
  {
   "product": "O.O=C1OCB(O)O1",
   "reaction_energy": 59,
   "barrier": 269,
   "type": "loss of water"
  },
  {
   "product": "COC(=O)OB(O)O",
   "reaction_energy": -105,
   "barrier": 289
  },
  {
   "product": "O=C(O)OB(O)CO",
   "reaction_energy": 33,
   "barrier": 296
  },
  {
   "product": "O=CB(O)O.O=CO",
   "reaction_energy": 118,
   "barrier": 411,
   "type": "loss of formic acid"
  }
 ]
}
{
 "reactant": "FCc1ccco1.O=P(O)(O)O",
 "reactions_kj_mol": [
  {
   "product": "O=P(O)(O)O[C@@H]1C=CO[C@H]1CF",
   "reaction_energy": 14,
   "barrier": 136,
   "type": "addition"
  },
  {
   "product": "OP(O)(O)(O)C(F)c1ccco1",
   "reaction_energy": 92,
   "barrier": 250,
   "type": "addition"
  }
 ]
}
{
 "reactant": "N#CO/C(F)=C1\\COCN1",
 "reactions_kj_mol": [
  {
   "product": "C=N/C(CO)=C(\\F)OC#N",
   "reaction_energy": 34,
   "barrier": 283
  },
  {
   "product": "C=C(NC=O)C(F)OC#N",
   "reaction_energy": -116,
   "barrier": 285
  }
 ]
}
{
 "reactant": "NC(F)(Cl)OCCO",
 "reactions_kj_mol": [
  {
   "product": "Cl.N=C(F)OCCO",
   "reaction_energy": 42,
   "barrier": 114,
   "type": "loss of hydrogen chloride"
  },
  {
   "product": "NC(=O)F.OCCCl",
   "reaction_energy": -56,
   "barrier": 184
  },
  {
   "product": "F.N=C(Cl)OCCO",
   "reaction_energy": 39,
   "barrier": 196,
   "type": "loss of hydrogen fluoride"
  },
  {
   "product": "NC(=O)Cl.OCCF",
   "reaction_energy": -17,
   "barrier": 279
  },
  {
   "product": "N=C(F)Cl.OCCO",
   "reaction_energy": 89,
   "barrier": 282
  },
  {
   "product": "C=COC(N)(F)Cl.O",
   "reaction_energy": 53,
   "barrier": 320,
   "type": "loss of water"
  }
 ]
}